Computed reactions, easiest found (gas phase, no zero-point energy; reactants and products apart)

product, reaction energy, barrier (kcal/mol)

Reactions of C=CC1C=C1.CC1(N)C=CN1
C[C@]1(N)C[C@@H](CC=C2C=C2)N1	-27.8 ± 0.8	40.6 ± 0.8  (addition)

* * *

Reactions of CCB(N)OC(=O)S
CCB(N)O.O=C=S	-4.1 ± 0.6	38.2 ± 0.6
CC.NB1OC(=O)S1	5.4 ± 0.6	54.6 ± 0.6  (loss of ethane)
NB1CCC(=O)O1.S	4.7 ± 0.6	84.2 ± 0.6  (loss of hydrogen sulfide)
NB(O)CCC(=O)S	0.3 ± 0.6	94.4 ± 0.6

* * *

Reactions of COC/C=C\C(=O)OC
CO/C=C/C=C(\O)OC	18.0 ± 0.4	42.3 ± 0.4  ([1,5] hydrogen shift)
C=CCC(=O)OC.C=O	10.9 ± 0.4	51.8 ± 0.4  (loss of formaldehyde)
CO.CO/C=C/C=C=O	38.6 ± 0.4	62.2 ± 0.4  (loss of methanol)
C=O.COCCC=C=O	35.2 ± 0.4	69.8 ± 0.4  (loss of formaldehyde)
COCC=C=C(O)OC	43.5 ± 0.4	78.9 ± 0.4  ([1,3] hydrogen shift)